Computed reactions, easiest found (electronic energies, gas phase; reactants and products apart; closed-shell steps only)

{
  "reactant": "CNN1C=CCC1=O",
  "reactions_kcal_mol": [
    {
      "product": "CN[N+]1=CCC=C1[O-]",
      "barrier": 49.6,
      "reaction_energy": 24.6,
      "error": 0.6,
      "type": "[1,2] hydrogen shift"
    },
    {
      "product": "C=N.O=C1CCC=N1",
      "barrier": 53.0,
      "reaction_energy": 3.5,
      "error": 0.6
    },
    {
      "product": "CN[N+]1=CC=CC1[O-]",
      "barrier": 53.2,
      "reaction_energy": 48.0,
      "error": 0.6,
      "type": "[1,2] hydrogen shift"
    },
    {
      "product": "C=N.OC1=NC=CC1",
      "barrier": 56.6,
      "reaction_energy": 9.7,
      "error": 0.6
    }
  ]
}

{
  "reactant": "C/C=C1\\CCC(CC)N1",
  "reactions_kcal_mol": [
    {
      "product": "CCC1=NC(CC)CC1",
      "barrier": 64.6,
      "reaction_energy": -7.7,
      "error": 0.6,
      "type": "[1,3] hydrogen shift"
    },
    {
      "product": "CC/C=C/CC(=N)CC",
      "barrier": 78.8,
      "reaction_energy": 9.8,
      "error": 2.1
    },
    {
      "product": "CC[C@H]1N[C@]2(CC)C[C@H]12",
      "barrier": 93.5,
      "reaction_energy": 31.6,
      "error": 2.1
    },
    {
      "product": "C=CC(=C)NC(C)CC",
      "barrier": 98.5,
      "reaction_energy": 16.5,
      "error": 2.1
    },
    {
      "product": "CCC1CCC(C)=CN1",
      "barrier": 145.1,
      "reaction_energy": -3.4,
      "error": 2.1
    }
  ]
}

{
  "reactant": "C=NC(C)=C=O.O=CC(Br)SS",
  "reactions_kcal_mol": [
    {
      "product": "C=N/C(C)=C(\\O)S(=S)C(Br)C=O",
      "barrier": 9.4,
      "reaction_energy": -6.7,
      "error": 0.9,
      "type": "addition"
    },
    {
      "product": "C/C(C=O)=N/CC(=O)C(Br)SS",
      "barrier": 31.2,
      "reaction_energy": -31.6,
      "error": 0.9,
      "type": "addition"
    },
    {
      "product": "C=NC(=C)C(=O)[C@H](O)[C@H](Br)SS",
      "barrier": 33.4,
      "reaction_energy": -24.7,
      "error": 0.8,
      "type": "addition"
    }
  ]
}

{
  "reactant": "CC1=C(O)ON1C.N/N=C(\\Cl)C=O",
  "reactions_kcal_mol": [
    {
      "product": "CC1=C(O[C@H]2O[C@@]2(Cl)NN)ON1C",
      "barrier": 34.9,
      "reaction_energy": 18.5,
      "error": 0.9
    }
  ]
}

{
  "reactant": "CC(=N)C(=O)CN",
  "reactions_kcal_mol": [
    {
      "product": "C=N.CC(N)=C=O",
      "barrier": 60.0,
      "reaction_energy": 40.4,
      "error": 0.5
    },
    {
      "product": "CC1=NC1(O)CN",
      "barrier": 60.1,
      "reaction_energy": 26.0,
      "error": 2.1
    },
    {
      "product": "CC1(N)NCC1=O",
      "barrier": 65.5,
      "reaction_energy": 11.2,
      "error": 0.5
    },
    {
      "product": "CC(=N)/C(O)=C\\N",
      "barrier": 68.2,
      "reaction_energy": 4.6,
      "error": 0.5,
      "type": "[1,3] hydrogen shift"
    },
    {
      "product": "C.N#CC(=O)CN",
      "barrier": 103.1,
      "reaction_energy": 12.3,
      "error": 0.5,
      "type": "loss of methane"
    }
  ]
}

{
  "reactant": "CS[C@H](/C=C/O)[C@H](C)CO",
  "reactions_kcal_mol": [
    {
      "product": "CS[C@@H]1[C@@H](CO)OC[C@H]1C",
      "barrier": 62.2,
      "reaction_energy": -10.0,
      "error": 0.7
    },
    {
      "product": "C/C=C/O.CS/C=C/CO",
      "barrier": 62.8,
      "reaction_energy": 21.6,
      "error": 0.7
    },
    {
      "product": "CS[C@H](CC=O)[C@H](C)CO",
      "barrier": 63.9,
      "reaction_energy": -7.8,
      "error": 0.7,
      "type": "[1,3] hydrogen shift"
    },
    {
      "product": "C[C@H](CO)[C@H]1C[C@@H](O)CS1",
      "barrier": 90.9,
      "reaction_energy": -17.7,
      "error": 0.7
    },
    {
      "product": "C=O.CCC(/C=C/O)SC",
      "barrier": 92.5,
      "reaction_energy": 19.3,
      "error": 0.7,
      "type": "loss of formaldehyde"
    }
  ]
}

{
  "reactant": "CCC(=C=CO)C(O)O",
  "reactions_kcal_mol": [
    {
      "product": "CCC#CCO.O=CO",
      "barrier": 40.2,
      "reaction_energy": 2.7,
      "error": 0.4,
      "type": "loss of formic acid"
    },
    {
      "product": "CCC(=C=CO)C=O.O",
      "barrier": 45.6,
      "reaction_energy": 5.6,
      "error": 0.4,
      "type": "loss of water"
    },
    {
      "product": "CC/C(=C/C=O)C(O)O",
      "barrier": 47.8,
      "reaction_energy": -23.4,
      "error": 0.4,
      "type": "[1,3] hydrogen shift"
    },
    {
      "product": "CCC=C=CO.O=CO",
      "barrier": 74.9,
      "reaction_energy": 1.6,
      "error": 0.4,
      "type": "loss of formic acid"
    },
    {
      "product": "C#CC(CC)=C(O)O.O",
      "barrier": 79.5,
      "reaction_energy": 6.8,
      "error": 0.4,
      "type": "loss of water"
    }
  ]
}

{
  "reactant": "C[C@H](O)[C@@H](O)C(C)(C)O",
  "reactions_kcal_mol": [
    {
      "product": "C=CC(O)C(C)(C)O.O",
      "barrier": 72.2,
      "reaction_energy": 17.8,
      "error": 0.4,
      "type": "loss of water"
    },
    {
      "product": "C/C=C(/O)C(C)(C)O.O",
      "barrier": 82.1,
      "reaction_energy": 17.0,
      "error": 0.4,
      "type": "loss of water"
    },
    {
      "product": "C.CC(=O)[C@H](O)[C@H](C)O",
      "barrier": 84.4,
      "reaction_energy": 8.2,
      "error": 0.4,
      "type": "loss of methane"
    },
    {
      "product": "CC(C)=O.CC(O)CO",
      "barrier": 93.5,
      "reaction_energy": 15.3,
      "error": 0.4,
      "type": "loss of acetone"
    }
  ]
}

{
  "reactant": "CCC1=C(N)CS1",
  "reactions_kcal_mol": [
    {
      "product": "C=C(N)C(=S)CC",
      "barrier": 27.1,
      "reaction_energy": -6.4,
      "error": 0.5,
      "type": "ring opening"
    },
    {
      "product": "CC=C=C(N)CS",
      "barrier": 72.4,
      "reaction_energy": 15.4,
      "error": 2.1
    }
  ]
}

{
  "reactant": "CC/C(COC)=C(/CC)NN",
  "reactions_kcal_mol": [
    {
      "product": "C=C(CC)/C(=C/C)NN.CO",
      "barrier": 60.1,
      "reaction_energy": 12.4,
      "error": 0.8,
      "type": "loss of methanol"
    },
    {
      "product": "CC/C(=[NH+]\\[NH-])C(CC)COC",
      "barrier": 72.6,
      "reaction_energy": 9.0,
      "error": 0.8,
      "type": "[1,4] hydrogen shift"
    }
  ]
}

{
  "reactant": "CC(C)(C)[NH+]1CC1Cl",
  "reactions_kcal_mol": [
    {
      "product": "C[NH+]1C(Cl)CC1(C)C",
      "barrier": 111.1,
      "reaction_energy": -13.1,
      "error": 0.6
    }
  ]
}

{
  "reactant": "O=C(CCF)C(=S)Cl",
  "reactions_kcal_mol": [
    {
      "product": "FCCC12O[S+]1[C-]2Cl",
      "barrier": 53.4,
      "reaction_energy": 30.4,
      "error": 2.1
    },
    {
      "product": "[O-]/C(=C\\CF)C(=[SH+])Cl",
      "barrier": 55.4,
      "reaction_energy": 38.7,
      "error": 2.1,
      "type": "[1,4] hydrogen shift"
    },
    {
      "product": "C=CC(=O)C(=S)Cl.F",
      "barrier": 58.5,
      "reaction_energy": 11.9,
      "error": 0.6,
      "type": "loss of hydrogen fluoride"
    },
    {
      "product": "C=CF.O=C=C(S)Cl",
      "barrier": 60.5,
      "reaction_energy": 43.7,
      "error": 0.6
    },
    {
      "product": "O=C1CCSC1(F)Cl",
      "barrier": 64.4,
      "reaction_energy": -12.9,
      "error": 0.6
    },
    {
      "product": "O/C(=C\\CF)C(=S)Cl",
      "barrier": 69.9,
      "reaction_energy": 1.8,
      "error": 0.6,
      "type": "[1,3] hydrogen shift"
    },
    {
      "product": "O=C1C[C@H](F)[C@@]1(S)Cl",
      "barrier": 77.2,
      "reaction_energy": 4.5,
      "error": 0.6
    }
  ]
}